Calculated relative energies of isomers, kcal/mol (gas phase, no zero-point energy; best shapes found; from a machine-learned potential)

CCC1=COC(C)(O)C1=S  0.0
CC/C(=C/O)C(=S)C(C)=O  8.0 ± 0.7
CCC(C=O)C(=S)C(C)=O  9.2 ± 0.7
C=C1O[C@H](O)[C@H](CC)C1=S  9.8 ± 0.7
CCC1[C-]2[S+]3OC1OC23C  54.7 ± 0.8

O=C[C@]1(O)PO[C@H](F)C1=O  0.0
O=C[C@]1(PO)O[C@H](F)C1=O  15.6 ± 0.7
O=C/C(OC(F)C=O)=P\O  15.8 ± 0.7
O=C1[C@@H](F)O[C@@]12[C@@H](O)P2O  24.3 ± 0.7
O=C=C(OC(F)C=O)PO  24.6 ± 0.7
O=CC1=[PH](O)C(=O)C(F)O1  26.1 ± 0.7

C/C=C(/C)C(=O)C(=O)CC  0.0
C=C/C(C)=C(\O)C(=O)CC  6.0 ± 0.4
C=C[C@]1(C)C(=O)[C@@]1(O)CC  38.4 ± 0.4

B/C=C/C(=O)C(C)C=O  0.0
B/C=C/C(=O)/C(C)=C/O  1.4 ± 0.6
C/C(=C\O)C(=O)C1BC1  9.8 ± 0.6

NCc1csnc1N  0.0
C=C1C(N)=NSC1N  18.7 ± 0.6
C=C1C(=N)NSC1N  29.1 ± 0.6
C=C/C(N)=N\SC=N  34.7 ± 0.6
C=C(C=N)/C(N)=N\S  35.7 ± 0.6
C=CC(N)SN=C=N  43.3 ± 0.6
C=C(C=N)C(N)N=S  63.7 ± 2.1
CC1=C([NH-])N=[S+]C1N  65.5 ± 2.1
N/C(N=S)=C1\CC1N  76.2 ± 2.1

O=C(O)CF  0.0
O=C(F)CO  2.8 ± 0.3
O/C=C(/O)F  29.1 ± 0.4
OC1(F)CO1  30.4 ± 0.3